Calculated reactions, lowest barriers found (gas phase, electronic energies; reactants and products apart; closed-shell steps only; from a machine-learned potential)

# CCC(=C=N)CO
- C=C(C#N)CC.O: energy change -15.8 ± 0.5 kcal/mol, activation energy 49.3 ± 0.5 kcal/mol
- C=C(CC)C(=N)O: energy change -25.0 ± 0.5 kcal/mol, activation energy 57.4 ± 0.5 kcal/mol
- CCC(C#N)CO: energy change -26.7 ± 0.5 kcal/mol, activation energy 66.3 ± 0.5 kcal/mol
- C=O.CCC=C=N: energy change +20.3 ± 0.5 kcal/mol, activation energy 66.5 ± 0.5 kcal/mol
- C.C=C(C#N)CO: energy change -4.7 ± 0.5 kcal/mol, activation energy 82.6 ± 0.5 kcal/mol


# C/C=C(\CN(C)N)N=N
- C=C/C(C[NH+](C)N)=N/[NH-]: energy change +26.3 ± 0.6 kcal/mol, activation energy 35.9 ± 0.6 kcal/mol
- CC1NN=C1CN(C)N: energy change +4.2 ± 0.6 kcal/mol, activation energy 36.4 ± 0.7 kcal/mol
- C=C(CC)N=N.CN=N: energy change +11.3 ± 0.6 kcal/mol, activation energy 47.9 ± 0.6 kcal/mol
- C/C=C(\C=N\C)N=N.N: energy change -13.5 ± 0.6 kcal/mol, activation energy 71.5 ± 0.6 kcal/mol


# CC#CSCS.N/C=C(\F)P1NO1
- C=C=C(SCS)C(F)(CN)P1NO1: energy change -15.3 ± 0.9 kcal/mol, activation energy 40.9 ± 0.9 kcal/mol


# CN1CC12CN2.S=C1CN=CS1
- CN1CC12CN2.Sc1cncs1: energy change -7.0 ± 0.8 kcal/mol, activation energy 10.7 ± 0.8 kcal/mol


# C=CC(=O)F.CC(C=O)CBr
- C/C(=C/OC(C)C(=O)F)CBr: energy change -8.8 ± 0.8 kcal/mol, activation energy 35.9 ± 0.8 kcal/mol
- C/C(=C\OCCC(=O)F)CBr: energy change -9.1 ± 0.8 kcal/mol, activation energy 37.7 ± 0.8 kcal/mol
- C/C=C(/F)OC(=O)C(C)CBr: energy change -12.3 ± 0.8 kcal/mol, activation energy 44.1 ± 0.8 kcal/mol
- CC(CBr)C(=O)C/C=C(\O)F: energy change -6.9 ± 0.8 kcal/mol, activation energy 50.7 ± 0.9 kcal/mol
- O=CC(CBr)CC/C=C(\O)F: energy change +1.2 ± 0.8 kcal/mol, activation energy 61.8 ± 0.8 kcal/mol
- O=CC(CBr)CCCC(=O)F: energy change -22.5 ± 0.8 kcal/mol, activation energy 81.6 ± 0.8 kcal/mol


# OCN1CC/C1=N\O
- C=O.ONC1=NCC1: energy change +30.0 ± 0.6 kcal/mol, activation energy 32.1 ± 0.6 kcal/mol
- C=O.O/N=C1\CCN1: energy change +22.2 ± 0.6 kcal/mol, activation energy 53.1 ± 0.6 kcal/mol
- N#CN(CO)CCO: energy change -37.0 ± 0.6 kcal/mol, activation energy 76.5 ± 2.1 kcal/mol


# CCC(C)(O)N=C=S
- C/C=C(/C)O.N#CS: energy change +29.8 ± 0.6 kcal/mol, activation energy 34.8 ± 0.6 kcal/mol
- CCC(C)=O.N=C=S: energy change +10.8 ± 0.6 kcal/mol, activation energy 36.4 ± 0.6 kcal/mol
- C=C(O)CC.N=C=S: energy change +22.4 ± 0.6 kcal/mol, activation energy 43.8 ± 0.6 kcal/mol
- C/C=C(/C)N=C=S.O: energy change +12.9 ± 0.6 kcal/mol, activation energy 71.9 ± 0.6 kcal/mol
- C=C(CC)N=C=S.O: energy change +15.6 ± 0.6 kcal/mol, activation energy 72.5 ± 0.6 kcal/mol
- C.CCC(=O)N=C=S: energy change +6.2 ± 0.6 kcal/mol, activation energy 88.4 ± 0.6 kcal/mol
- CC.CC(=O)N=C=S: energy change +8.9 ± 0.6 kcal/mol, activation energy 89.6 ± 0.6 kcal/mol


# CC#C[C@H]1C(C)=C[C@]1(C)N
- CC#C/C=C(C)/C=C(\C)N: energy change -12.7 ± 0.7 kcal/mol, activation energy 21.7 ± 0.7 kcal/mol
- CC#C/C=C(C)\C=C(\C)N: energy change -15.0 ± 0.7 kcal/mol, activation energy 42.6 ± 0.7 kcal/mol
- CC#C[C-]1C(C)=CC1(C)[NH3+]: energy change +52.8 ± 0.7 kcal/mol, activation energy 61.5 ± 0.7 kcal/mol
- CC#C[C@H]1[C@@H](C)[C@@H]2N[C@]12C: energy change +11.5 ± 0.7 kcal/mol, activation energy 81.4 ± 0.7 kcal/mol